Computed activation energies (electronic energies, gas phase; relative to the pair in contact; ±0.6 kcal/mol)

C=[N+]([O-])[O-].CSC(C)=N
* CC#N.C[N+](=O)[O-].C[S-], barrier 15.6 kcal/mol
* C=[N+]([O-])O.CC#N.C[S-], barrier 17.1 kcal/mol
* CC(=N)C[N+](=O)[O-].C[S-], barrier 19.2 kcal/mol  (substitution at carbon)
* C=[N+]([O-])OC.CC(=N)[S-], barrier 29.2 kcal/mol  (substitution at carbon)
* C=[N+]([O-])OC(C)=N.C[S-], barrier 35.2 kcal/mol  (substitution at carbon)
* C=N[O-].CC(=N)S(C)=O, barrier 60.6 kcal/mol  (substitution at oxygen)

C=[N+]([O-])[O-].FC(F)CBr
* C=[N+]([O-])OCC(F)F.[Br-], barrier 19.4 kcal/mol  (substitution at carbon)
* O=[N+]([O-])CCC(F)F.[Br-], barrier 20.6 kcal/mol  (substitution at carbon)
* C[N+](=O)[O-].FC(F)[CH-]Br, barrier 27.2 kcal/mol  (hydrogen transfer between molecules)
* C=C(F)F.C=[N+]([O-])O.[Br-], barrier 30.2 kcal/mol  (loss of bromide)
* C=C(F)F.C[N+](=O)[O-].[Br-], barrier 31.9 kcal/mol  (loss of bromide)